Computed reactions, easiest found (gas phase, electronic energies; products apart; closed-shell steps only; machine-learned potential)

COOCCCCP
* CO.O=CCCCP, ΔE -48.4 ± 0.6 kcal/mol   Ea = 40.9 ± 2.1 kcal/mol